Lowest calculated barriers found (electronic energies, gas phase; products apart; closed-shell steps only; machine-learned potential, ±0.5 kcal/mol)

From Cc1ccc(C(CO)CO)cc1

| product | barrier (kcal/mol) | reaction energy (kcal/mol) | kind |
|---|---|---|---|
| C=O.CC1=CC/C(=C/CO)C=C1 | 62.9 | 51.5 | loss of formaldehyde |
| CC1=CC=C2[C@@H](CO)CO[C@@H]2C1 | 85.4 | 23.4 |  |
| CC1=C[C@@H]2OC[C@H](CO)[C@H]2C=C1 | 87.7 | 30.4 |  |

From OCC(CO)Cc1ccccc1

| product | barrier (kcal/mol) | reaction energy (kcal/mol) | kind |
|---|---|---|---|
| C=C(CO)Cc1ccccc1.O | 73.2 | 11.9 | loss of water |
| OC[C@@H]1CO[C@H]2C=CC=C[C@@H]2C1 | 82.8 | 23.5 |  |
| C=O.OCCCc1ccccc1 | 93.6 | 20.9 | loss of formaldehyde |

From CC(=O)C(CO)CO

| product | barrier (kcal/mol) | reaction energy (kcal/mol) | kind |
|---|---|---|---|
| C/C(O)=C\CO.C=O | 44.4 | 34.8 | loss of formaldehyde |
| C[C@@]1(O)OC[C@H]1CO | 56.6 | 18.0 |  |
| C=C(CO)C(C)=O.O | 68.6 | 12.8 | loss of water |
| C=C(O)C(CO)CO | 73.9 | 16.5 | [1,3] hydrogen shift |
| CC(O)=C(CO)CO | 74.9 | 12.2 | [1,3] hydrogen shift |
| C.O=C1OCC1CO | 87.5 | 13.2 | loss of methane |
| CC(=O)C(C=O)CO.[H][H] | 95.4 | 28.4 | loss of hydrogen |
| C=O.CC(=O)CCO | 101.7 | 21.5 | loss of formaldehyde |

From N#CC(CO)CO

| product | barrier (kcal/mol) | reaction energy (kcal/mol) | kind |
|---|---|---|---|
| C=O.N=C=CCO | 54.6 | 46.0 | loss of formaldehyde |
| C=C(C#N)CO.O | 66.4 | 11.9 | loss of water |
| N=C1OCC1CO | 81.6 | 11.5 |  |
| C=O.N#CCCO | 96.6 | 19.0 | loss of formaldehyde |
| N#CC(C=O)CO.[H][H] | 97.0 | 26.9 | loss of hydrogen |